Lowest calculated barriers found (electronic energies, gas phase; reactants and products apart; closed-shell steps only)

Start: CC(N)(O)S.NC1=CNOC1

| product | barrier (kcal/mol) | reaction energy (kcal/mol) |
|---|---|---|
| CC(N)(O)S.N=CC(=N)CO | 26.8 ± 2.1 | -36.7 ± 0.8 |
| CC(N)=O.N[C@@H]1CON[C@H]1S | 30.7 ± 0.8 | -25.8 ± 0.8 |
| C[C@@](N)(O)S[C@H]1NOC[C@@H]1N | 37.6 ± 0.8 | -24.3 ± 0.8 |

Start: CNC1CC(C)=NCS1

| product | barrier (kcal/mol) | reaction energy (kcal/mol) |
|---|---|---|
| C=NC(=C)C.CNC=S | 39.9 ± 0.7 | 26.8 ± 0.6 |
| C/N=C/C/C(C)=N\CS | 45.4 ± 0.6 | 15.3 ± 0.6 |
| CN/C=C/C(C)=N\CS | 53.2 ± 0.6 | 14.6 ± 0.6 |
| C=NC(C)CC(=S)NC | 68.0 ± 0.6 | -1.0 ± 0.6 |
| C=C1CC(NC)SCN1 | 71.0 ± 0.6 | 8.6 ± 0.6 |

Start: BrCC1C=CN1.O=C1CC2=CNN12

| product | barrier (kcal/mol) | reaction energy (kcal/mol) |
|---|---|---|
| O=C1CC2=CN([C@@H]3C[C@@H](CBr)N3)N12 | 27.4 ± 0.9 | -33.2 ± 0.9 |
| O[C@@]1([C@@H]2C=N[C@H]2CBr)CC2=CNN21 | 30.8 ± 1.0 | -8.9 ± 0.9 |
| BrC[C@@H]1C[C@@H](OC2=CC3=CNN32)N1 | 35.2 ± 0.9 | -2.2 ± 0.9 |
| BrC[C@@H]1NC[C@H]1OC1=CC2=CNN21 | 59.5 ± 0.9 | 4.2 ± 0.9 |

Start: C=CNOCC

| product | barrier (kcal/mol) | reaction energy (kcal/mol) |
|---|---|---|
| CC=N.CC=O | 31.0 ± 0.5 | -32.2 ± 0.4 |
| C=C=N.CCO | 51.7 ± 2.0 | -13.9 ± 0.4 |
| C/C=N/OCC | 55.6 ± 0.4 | -14.0 ± 0.4 |

Start: BC(CCCCO)OC

| product | barrier (kcal/mol) | reaction energy (kcal/mol) |
|---|---|---|
| [BH3-]C(/C=[O+]/C)CCCO | 18.3 ± 0.6 | 12.4 ± 0.6 |
| [BH3-]C(CCCCO)[O+]=C | 44.4 ± 0.6 | 40.0 ± 0.6 |
| BC(CCC=C)OC.O | 75.5 ± 0.6 | 6.8 ± 0.6 |

Start: C=C(F)N(C)C(C)ON

| product | barrier (kcal/mol) | reaction energy (kcal/mol) |
|---|---|---|
| C=CN(C)C(=C)F.NO | 60.2 ± 0.6 | 19.1 ± 0.6 |

Start: C/C=C1\NC1(O)Cl

| product | barrier (kcal/mol) | reaction energy (kcal/mol) |
|---|---|---|
| C/C=C(\N)C(=O)Cl | 26.6 ± 0.5 | -46.1 ± 0.5 |
| C/C=C1\NC1=O.Cl | 32.5 ± 0.5 | 7.3 ± 0.5 |

Start: N/C=C1/NCCO1

| product | barrier (kcal/mol) | reaction energy (kcal/mol) |
|---|---|---|
| NCC1=NCCO1 | 61.1 ± 0.5 | -15.1 ± 0.5 |
| NC=C=NCCO | 76.6 ± 0.5 | 19.6 ± 0.5 |
| N=CC1=NCCO1.[H][H] | 91.7 ± 0.5 | 16.7 ± 0.5 |

Start: CCc1c(O)on(C)on1C

| product | barrier (kcal/mol) | reaction energy (kcal/mol) |
|---|---|---|
| CC/C(=N/C)C(=O)O.CN=O | 12.9 ± 0.8 | -50.1 ± 0.8 |
| C.C=C1C(=O)ON(C)ON1C | 67.2 ± 0.8 | 1.0 ± 0.8 |

Start: C#CC/C=C\O.O=NSCBr

| product | barrier (kcal/mol) | reaction energy (kcal/mol) |
|---|---|---|
| C#CCC(C=O)N(O)SCBr | 18.4 ± 0.8 | -17.2 ± 0.8 |
| C#C/C=C/C(O)N(O)SCBr | 34.6 ± 0.8 | -15.3 ± 0.8 |
| C#CCC[C@@H](O)[C@@H](Br)SN=O | 68.6 ± 0.8 | -22.8 ± 0.8 |

Start: C=NSC(C)NC

| product | barrier (kcal/mol) | reaction energy (kcal/mol) |
|---|---|---|
| C/C=N/C.C=NS | 41.1 ± 0.5 | 20.5 ± 0.5 |
| C/C=N/C.CN=S | 47.1 ± 0.6 | 34.5 ± 2.1 |
| CC1SNCN1C | 47.8 ± 0.5 | -8.8 ± 0.5 |
| C=CNC.CN=S | 53.7 ± 0.5 | 39.0 ± 2.1 |
| C.C=NS/C=N/C | 111.5 ± 0.5 | 15.7 ± 0.5 |

Start: C=C(N)/C(C)=C\S

| product | barrier (kcal/mol) | reaction energy (kcal/mol) |
|---|---|---|
| C/C(N)=C(/C)C=S | 15.6 ± 0.5 | -10.9 ± 0.5 |
| C=C=C(C)C=S.N | 42.5 ± 0.5 | 26.7 ± 0.5 |
| CC1=C(N)CC1S | 44.0 ± 0.5 | 4.1 ± 0.5 |
| CC(=N)/C(C)=C\S | 61.5 ± 0.5 | -5.5 ± 0.5 |
| CC1(CS)CC1=N | 71.8 ± 2.1 | 20.0 ± 0.5 |